Calculated start, saddle point and product (electronic energies, gas phase; ±0.6 kcal/mol)

C=C(O)B(C)/C=N/C → C/N=C/B(C)C(C)=O ([1,3] hydrogen shift)

18
reactant, positions in Å
C -0.291 2.927 0.387
C 0.210 1.700 0.603
O 1.190 1.469 1.542
B -0.273 0.433 -0.176
C -1.380 0.528 -1.272
C 0.380 -0.946 0.194
N 0.020 -2.008 -0.430
C 0.655 -3.251 -0.043
H 0.044 3.799 0.938
H -1.056 3.070 -0.358
H 1.417 2.299 1.969
H -1.523 -0.418 -1.787
H -1.157 1.306 -2.005
H -2.329 0.812 -0.810
H 1.141 -1.016 0.980
H -0.119 -3.954 0.268
H 1.143 -3.680 -0.917
H 1.384 -3.130 0.763

18
transition state, 59.0 kcal/mol above the reactant
C -0.236 2.847 0.788
C 0.474 1.696 0.335
O 1.712 1.834 0.666
B -0.035 0.418 -0.401
C -0.854 0.536 -1.717
C 0.270 -0.959 0.281
N -0.141 -2.037 -0.278
C 0.181 -3.291 0.372
H -0.334 2.853 1.872
H -1.107 3.224 0.264
H 1.239 3.001 0.944
H -0.880 -0.398 -2.271
H -0.533 1.354 -2.360
H -1.886 0.764 -1.425
H 0.845 -1.017 1.215
H -0.750 -3.791 0.640
H 0.694 -3.932 -0.344
H 0.800 -3.167 1.266

18
product, -4.0 kcal/mol relative to the reactant
C -0.153 2.803 0.891
C 0.622 1.705 0.226
O 1.841 1.757 0.092
B 0.077 0.395 -0.461
C -0.600 0.468 -1.862
C 0.345 -0.958 0.280
N -0.243 -2.023 -0.122
C -0.017 -3.237 0.635
H -0.744 2.395 1.711
H -0.854 3.232 0.173
H 0.519 3.573 1.260
H -0.622 -0.490 -2.373
H -0.148 1.228 -2.500
H -1.639 0.784 -1.708
H 1.001 -0.998 1.161
H -0.975 -3.604 1.001
H 0.383 -3.995 -0.037
H 0.667 -3.096 1.478

Bond lengths, start to saddle to product (Å; atoms in order): O3–H11 0.96, 1.29, 2.53; C1–H11 2.41, 1.49, 1.09